Calculated reactions (gas phase, electronic energies; relative to separate molecules; from a machine-learned potential)

CCC(=O)[C@@H](S)S[C@@H](C)CC

| product | barrier (kcal/mol) | kind |
|---|---|---|
| CC[C@H](C)S[C@@H]1S[C@@]1(O)CC | 36.0 ± 0.8 |  |
| C/C=C/C.CCC(=O)C(S)S | 67.7 ± 0.8 |  |
| CC=C=O.CCC(C)SCS | 90.0 ± 0.8 |  |

---

C=C=NP1CC1.CNCSS

| product | barrier (kcal/mol) | kind |
|---|---|---|
| C/C(=N/P1CC1)N(C)CSS | 48.5 ± 0.8 | addition |
| C=C=[N+]=PCC.CNC=S.[SH-] | 65.5 ± 2.2 |  |

---

CC(=N)C(C)CO

| product | barrier (kcal/mol) | kind |
|---|---|---|
| C[C@@H]1CO[C@]1(C)N | 52.8 ± 0.5 |  |
| C/C(N)=C(\C)CO | 61.2 ± 0.5 |  |
| C=O.CCC(C)=N | 95.1 ± 0.5 | loss of formaldehyde |
| CC(=N)C(C)(C)O | 98.8 ± 0.5 |  |
| C.CC(C#N)CO | 100.0 ± 0.5 | loss of methane |
| CCC(O)C(C)=N | 106.0 ± 0.5 |  |
| CC(=N)CC(C)O | 107.9 ± 0.6 |  |

---

S=C=NC(Cl)(Cl)C1CO1

| product | barrier (kcal/mol) | kind |
|---|---|---|
| S=C(Cl)/N=C(\Cl)C1CO1 | 44.0 ± 0.7 | [1,3] shift of a group |
| S=C=N[C@@]1(Cl)OC[C@@H]1Cl | 51.9 ± 0.7 |  |
| ClC(Cl)=C1CO1.N#CS | 58.4 ± 0.6 |  |
| CC(=O)C(Cl)(Cl)N=C=S | 62.1 ± 2.1 |  |
| N#CSCOC=C(Cl)Cl | 64.3 ± 0.6 |  |
| O=CCC(Cl)(Cl)N=C=S | 65.8 ± 2.1 |  |

---

N[C@@H]1NC=CN[C@]1(O)S

| product | barrier (kcal/mol) | kind |
|---|---|---|
| N[C@@H]1[NH+]=CCN[C@]1(O)[S-] | 28.3 ± 0.6 | [1,4] hydrogen shift |
| N[C@@H]1NC=C[NH2+][C@]1(O)[S-] | 31.5 ± 0.6 | [1,3] hydrogen shift |
| N[C@@H]1NCC=[NH+][C@]1(O)[S-] | 32.5 ± 0.6 | [1,5] hydrogen shift |
| NC1NC=CNC1=S.O | 34.5 ± 0.7 | loss of water |
| N=CCNC(N)C(=O)S | 46.6 ± 0.6 |  |
| NC1NC=CN=C1S.O | 59.6 ± 0.6 | loss of water |
| N=CC(O)(S)N/C=C\N | 63.2 ± 0.6 |  |
| N=CCNC(O)(S)C=N | 68.9 ± 0.6 |  |

---

CC[C@@H]1[C@H]2CN=C(C)[C@@H]12

| product | barrier (kcal/mol) | kind |
|---|---|---|
| C=N/C(C)=C\C=C\CC | 54.5 ± 2.1 |  |
| CCC1C=C(C)N=CC1 | 59.3 ± 0.6 |  |
| CCC1C=CNC(C)=C1 | 66.2 ± 0.6 |  |
| C=C1NC[C@@H]2[C@@H](CC)[C@H]12 | 68.9 ± 0.6 | [1,3] hydrogen shift |
| C/C=C/C1CN=C(C)C1 | 79.1 ± 0.6 |  |

---

NO[C@@H]1N[C@H](C(=O)CCS)O1

| product | barrier (kcal/mol) | kind |
|---|---|---|
| N=CON.O=CC(=O)CCS | 29.2 ± 0.8 | retro-[2+2] cycloaddition |
| C=S.CC(=O)[C@H]1N[C@@H](ON)O1 | 86.0 ± 0.8 |  |

---

C/C(=C\O)CC(O)C=O

| product | barrier (kcal/mol) | kind |
|---|---|---|
| C=C1C[C@@H](O)[C@@H](O)[C@H]1O | 42.1 ± 0.4 |  |
| C=C(C)CO.O=CC=O | 46.1 ± 0.4 |  |
| C=C1C[C@@H](O)CO[C@H]1O | 58.4 ± 0.4 |  |
| C/C(=C\O)CC=O.[C-]#[O+].[H][H] | 67.3 ± 0.4 |  |
| CC1(CO)CC(O)=CO1 | 67.7 ± 0.6 |  |
| CC1=C[C@@H](O)CO[C@H]1O | 68.7 ± 0.4 |  |
| C/C(=C\O)C/C(O)=C\O | 75.3 ± 0.4 | [1,3] hydrogen shift |
| CC(C)=CO.O=CC=O | 96.6 ± 0.4 |  |